Isomers, calculated energies in eV (gas phase, electronic energies; best shapes found; from a machine-learned potential, ±0.03 eV)

| isomer | energy |
|---|---|
| N=C[C@@H]1C[C@]1(Br)/C=C/N | 0.00 |
| NC=C=C(Br)C/C=C\N | 0.35 |
| NC#C[C@@]1(Br)C[C@H]1CN | 1.04 |